Loss of acetaldehyde, calculated (gas phase, electronic energies; products apart; closed-shell steps only; machine-learned potential, ±0.7 kcal/mol)

reaction energy in kcal/mol
- CCOC(F)(F)C(=S)Br → CC=O.FC(F)=C(S)Br: 26.6
- COC(C)=C=C(Br)C(C)O → CC=O.COC(C)C#CBr: 29.2
- C=C(CCl)CC(C)O → C=C(C)CCl.CC=O: 13.4
- C/C(=C\Cl)N(C)CC(C)O → C/C(=C\Cl)N(C)C.CC=O: 15.3
- C=COC([SiH3])OC → CC=O.COC=[SiH2]: 23.5
- COC(C)=C=C(Br)C(C)O → CC=O.COC(C)=C=CBr: 17.2
- CC(=O)C(C)O/C=C(\N)SN → C=CO/C=C(\N)SN.CC=O: 28.6
- CC(O)CSC1(F)CSC1 → CC=O.CSC1(F)CSC1: 15.5